Easiest reactions found, calculated (gas phase, no zero-point energy; relative to separate molecules; closed-shell steps only; from a machine-learned potential)

{
  "reactant": "C=CC(=S)C#N.C[C@@H]1C2=C(F)[C@H]21",
  "reactions_kcal_mol": [
    {
      "product": "CC1=C2[C@H]1[C@]2(F)[C@@H](C)C(=S)C#N",
      "barrier": 20.1,
      "reaction_energy": -30.8,
      "error": 0.9,
      "type": "addition"
    },
    {
      "product": "N#C/C(S)=C/CC[C@@H]1C2=C(F)[C@H]21",
      "barrier": 43.2,
      "reaction_energy": -20.0,
      "error": 0.8,
      "type": "addition"
    },
    {
      "product": "C/C=C(/C#N)SC[C@@H]1C2=C(F)[C@H]21",
      "barrier": 46.7,
      "reaction_energy": -19.2,
      "error": 0.9,
      "type": "addition"
    }
  ]
}

{
  "reactant": "CC1(C#CN=C=O)CC1",
  "reactions_kcal_mol": [
    {
      "product": "CC1=C=C=NC(=O)CC1",
      "barrier": 72.5,
      "reaction_energy": 10.5,
      "error": 2.1,
      "type": "[1,5] shift of a group"
    },
    {
      "product": "C=CC(C)=C=CN=C=O",
      "barrier": 86.8,
      "reaction_energy": -12.5,
      "error": 2.1
    },
    {
      "product": "O=CN=C=C1CC12CC2",
      "barrier": 87.3,
      "reaction_energy": 32.7,
      "error": 0.6
    },
    {
      "product": "O=C=N/C=C1/CC12CC2",
      "barrier": 102.3,
      "reaction_energy": 7.3,
      "error": 0.7
    }
  ]
}

{
  "reactant": "S[C@@]12C[C@@H](CN1)S2",
  "reactions_kcal_mol": [
    {
      "product": "S=C1CC(S)CN1",
      "barrier": 21.2,
      "reaction_energy": -27.6,
      "error": 0.6
    },
    {
      "product": "C=C(S)NCC=S",
      "barrier": 29.1,
      "reaction_energy": 8.2,
      "error": 0.6
    },
    {
      "product": "SC1=NCC(S)C1",
      "barrier": 32.5,
      "reaction_energy": -17.6,
      "error": 0.5
    },
    {
      "product": "[S-][C@@]12C[C@@H](C[NH2+]1)S2",
      "barrier": 36.5,
      "reaction_energy": 12.2,
      "error": 0.5,
      "type": "[1,3] hydrogen shift"
    },
    {
      "product": "SC1(S)CC=CN1",
      "barrier": 50.2,
      "reaction_energy": -7.7,
      "error": 2.1
    },
    {
      "product": "C=CCNC(=S)S",
      "barrier": 58.5,
      "reaction_energy": -9.5,
      "error": 0.5
    },
    {
      "product": "CC1CNC(=S)S1",
      "barrier": 65.0,
      "reaction_energy": -32.0,
      "error": 0.5
    }
  ]
}